Calculated reactions, lowest barriers found (gas phase, no zero-point energy; products apart; closed-shell steps only; machine-learned potential, ±0.7 kcal/mol)

reactant: OCC(CO)OC(F)(F)F
product: O=C(F)F.OCC(F)CO
barrier: 71 kcal/mol
reaction energy: 10 kcal/mol

reactant: OCC(CO)OC(F)(F)F
product: C=C(CO)OC(F)(F)F.O
barrier: 74 kcal/mol
reaction energy: 14 kcal/mol

reactant: OCC(CO)OC(F)(F)F
product: FC(F)(F)OC1COC1.O
barrier: 81 kcal/mol
reaction energy: 24 kcal/mol

reactant: OCC(CO)OC(F)(F)F
product: O=CC(CO)OC(F)(F)F.[H][H]
barrier: 94 kcal/mol
reaction energy: 27 kcal/mol